Isomers, calculated energies in kJ/mol (gas phase, electronic energies; best shapes found; ±3 kJ/mol)

| isomer | energy |
|---|---|
| O=CC1(CO)CCCN1 | 0 |
| CCCNC1COC1=O | 20 |
| CCCNC(=C=O)CO | 102 |

| isomer | energy |
|---|---|
| CC=C=C(Cl)CC(C)=O | 0 |
| CC=C=C(Cl)/C=C(\C)O | 36 |
| CC#C[C@]1(Cl)C[C@]1(C)O | 83 |

| isomer | energy |
|---|---|
| CS/C(C)=C(/C=O)C(C)N | 0 |
| C[NH2+]C(C)/C(=C\[O-])C(C)=S | 7 |
| C=C([SH+]C)/C(=C/[O-])C(C)N | 240 |

| isomer | energy |
|---|---|
| C[C@@H]1C=NN=C[C@@H]1Br | 0 |
| C[C@H]1C=NN=C[C@@H]1Br | 1 |
| C[C@]12CN=N[C@H]1[C@@H]2Br | 47 |